Computed reactions and their energies (electronic energies, gas phase; reactants and products apart; closed-shell steps only; from a machine-learned potential, ±2 kJ/mol)

reaction, reaction energy (kJ/mol)
BC(C)(N)N=C.C1N=NC2=NC12 -> BC(C)(N)N=C.C1=NNC2=NC12 | -24
BC(C)(N)N=C.C1N=NC2=NC12 -> C=N/N=C1C=N\1.C=[N+]1[BH2-]C1(C)N | -58
C=C(C)/N=N/C(=O)O -> CC1=NN(C(=O)O)C1 | -10
NC1=N[C@@H]2C[C@H]2SC1 -> C=C(N)/N=C/CC=S | -60
NC1=N[C@@H]2C[C@H]2SC1 -> N[C@@]12CS[C@@H]1CC=N2 | -147
NC1=N[C@@H]2C[C@H]2SC1 -> N=C1CS[C@@H]2C[C@H]2N1 | 5
CB(S)C(C)C.Cl[C@@H]1PS[C@@H]1Cl -> CC(C)B(S)CP[C@@H](Cl)[C@H](S)Cl | -39